Substituent effects on [R]CN=C=N ([1,4] hydrogen shift), calculated (electronic energies, gas phase; closed-shell steps only; lowest routes found; machine-learned potential, ±0.02 eV)

R = methylsulfonyl: CS(=O)(=O)CN=C=N → CS(=O)([O-])=C[N+]#CN

| R | barrier (eV) | reaction energy (eV) |
|---|---|---|
| methylsulfonyl | 3.14 | 1.24 |
| 2-thienyl | 3.11 | 0.95 |
| carboxy | 3.09 | 1.06 |
| cyano | 3.12 | 1.10 |
| methoxycarbonyl | 3.09 | 1.08 |